Easiest reactions found, calculated (gas phase, electronic energies; products apart; closed-shell steps only)

# CC(O)(O)C#CC(S)(Br)ON

| product | reaction energy (eV) | barrier (eV) | kind |
|---|---|---|---|
| Br.CC(O)(O)C#CC(=S)ON | 0.04 ± 0.03 | 1.11 ± 0.03 | loss of hydrogen bromide |
| CC(O)(O)C=C=C(S)Br.N=O | 0.85 ± 0.03 | 1.89 ± 0.03 |  |
| CC(=O)C#CC(S)(Br)ON.O | 0.27 ± 0.03 | 1.94 ± 0.03 | loss of water |

# N=C1CN=NC1O

| product | reaction energy (eV) | barrier (eV) | kind |
|---|---|---|---|
| N=NCC(=N)C=O | 0.31 ± 0.02 | 2.15 ± 0.02 |  |
| C=N/N=C(/O)C=N | -0.07 ± 0.02 | 2.63 ± 0.02 |  |
| N=C1C=NN=C1.O | 0.37 ± 0.02 | 2.77 ± 0.02 | loss of water |
| C/N=N\C(O)C#N | 0.52 ± 0.02 | 4.10 ± 0.02 |  |

# C=C=COC(N)N

| product | reaction energy (eV) | barrier (eV) | kind |
|---|---|---|---|
| C=CC=O.N=CN | -0.64 ± 0.02 | 1.16 ± 0.02 |  |
| C=C=CO.N=CN | 0.44 ± 0.02 | 1.44 ± 0.02 |  |

# C=C(C)[C@@](N)(O)[C@@H](C)O

| product | reaction energy (eV) | barrier (eV) | kind |
|---|---|---|---|
| C=C(C)C(=O)C(C)O.N | 0.21 ± 0.03 | 1.71 ± 0.03 | loss of ammonia |
| C=CC.CC(O)C(N)=O | -0.05 ± 0.03 | 3.28 ± 0.03 | loss of propene |
| C[C@H]1CO[C@H](C)[C@]1(N)O | -0.29 ± 0.03 | 3.29 ± 0.03 |  |
| C=C(C)C([NH3+])(O)[C-](C)O | 3.34 ± 0.03 | 3.42 ± 0.03 | [1,3] hydrogen shift |
| C=C(C)C(N)O.CC=O | 0.74 ± 0.03 | 3.93 ± 0.03 | loss of acetaldehyde |

# BCC(CC)C(=O)O

| product | reaction energy (eV) | barrier (eV) | kind |
|---|---|---|---|
| BCCC(C)C(=O)O | 0.01 ± 0.02 | 2.08 ± 0.02 |  |
| BCC(CC)=C(O)O | 1.17 ± 0.02 | 3.43 ± 0.02 | [1,3] hydrogen shift |

# ONC#CCl

| product | reaction energy (eV) | barrier (eV) | kind |
|---|---|---|---|
| N=C=C(O)Cl | -2.14 ± 0.02 | 2.02 ± 0.09 | [1,3] shift of a group |
| [O-][NH+]=C=CCl | -0.02 ± 0.02 | 2.14 ± 0.02 | [1,4] hydrogen shift |

# COC(=O)PC1(C)CO1

| product | reaction energy (eV) | barrier (eV) | kind |
|---|---|---|---|
| COC(=O)/P=C(\C)CO | -0.46 ± 0.03 | 1.82 ± 0.03 |  |
| COC(=O)/P=C(/C)CO | -0.55 ± 0.03 | 1.87 ± 0.03 |  |
| CO/C(O)=P\C1(C)CO1 | 0.93 ± 0.03 | 2.25 ± 0.03 | [1,3] hydrogen shift |
| COPC1(C)CO1.[C-]#[O+] | 0.38 ± 0.03 | 2.34 ± 0.03 | loss of carbon monoxide |
| COC(=O)PCC(C)=O | -1.22 ± 0.03 | 2.41 ± 0.09 |  |
| CC1(P=C=O)CO1.CO | 1.14 ± 0.03 | 2.55 ± 0.03 | loss of methanol |
| C=C(CO)PC(=O)OC | -0.43 ± 0.03 | 2.64 ± 0.03 |  |
| COC(=O)P1OCC1C | -1.02 ± 0.03 | 2.88 ± 0.03 |  |

# CCC#CC(F)=C=C=O

| product | reaction energy (eV) | barrier (eV) | kind |
|---|---|---|---|
| CC=C=C=C(F)C=C=O | -0.07 ± 0.03 | 2.26 ± 0.03 | [1,5] hydrogen shift |
| O=C=CC(F)=C=C1CC1 | 0.49 ± 0.03 | 2.96 ± 0.09 |  |
| C/C=C\C1=C(F)C1=C=O | 1.27 ± 0.03 | 3.10 ± 0.03 |  |
| O=C=C1C(F)=C1C1CC1 | 1.71 ± 0.03 | 3.80 ± 0.03 |  |
| C#CC(F)=C=C=O.C=C | 1.41 ± 0.03 | 4.75 ± 0.03 | loss of ethylene |